Calculated barriers (gas phase, no zero-point energy; relative to separate molecules; closed-shell steps only; from a machine-learned potential, ±0.8 kcal/mol)

Reactant: C=CC(=N)OC.S=c1[nH][nH]scno1
Product: COC(=N)C(C)Sc1n[nH]scno1
Barrier: 34.2 kcal/mol

Reactant: C=CC(=N)OC.S=c1[nH][nH]scno1
Product: COC(=N)CCn1[nH]scnoc1=S
Barrier: 66.4 kcal/mol

Reactant: C=CC(=N)OC.S=c1[nH][nH]scno1
Product: COC(=N)C(C)n1[nH]c(=S)oncs1
Barrier: 77.7 kcal/mol

* * *

Reactant: C=N[C@@](C)(OC)[C@@H](C)CCN
Product: CO[C@]1(C)NCNCC[C@@H]1C
Barrier: 43.9 kcal/mol

Reactant: C=N[C@@](C)(OC)[C@@H](C)CCN
Product: C/N=C(/C)C(C)CCN.C=O
Barrier: 45.5 kcal/mol

Reactant: C=N[C@@](C)(OC)[C@@H](C)CCN
Product: C=C[C@H](C)[C@@](C)(N=C)OC.N
Barrier: 73.6 kcal/mol

* * *

Reactant: CB/C(C)=C(/C)SC
Product: C=C([SH+]C)/C(C)=[BH-]/C
Barrier: 69.6 kcal/mol